Calculated reactions (gas phase, no zero-point energy; ±0.6 kcal/mol)

# CC(=O)NCN=C=S
1. C/C(O)=N\CN=C=S; Ea = 46.8 kcal/mol  ([1,3] hydrogen shift)
2. C=NC(=S)OC(C)=N; Ea = 48.8 kcal/mol  ([3,3] sigmatropic shift)
3. C=C(O)NCN=C=S; Ea = 69.4 kcal/mol  ([1,3] hydrogen shift)
4. C/C([O-])=N/CNC#[S+]; Ea = 69.9 kcal/mol  ([1,3] hydrogen shift)
5. C=NC(C)=O.N=C=S; Ea = 70.1 kcal/mol
6. C.O=C=NCN=C=S; Ea = 88.6 kcal/mol  (loss of methane)